Calculated start, saddle point and product (gas phase, electronic energies; ±0.03 eV)

C/C=C/C(=O)CNC(C)=O → C/C=C/C(=O)C/N=C(\C)O ([1,3] hydrogen shift)

Start (Å)
C -2.149 -0.237 -0.809
C -1.629 -1.322 -0.225
C -0.271 -1.398 0.341
O 0.138 -2.429 0.837
C 0.611 -0.160 0.298
C -3.527 -0.170 -1.373
N 1.877 -0.458 0.902
C 2.909 0.411 1.073
C 2.683 1.816 0.568
O 3.952 0.069 1.600
H -1.550 0.664 -0.890
H -2.203 -2.235 -0.134
H 0.086 0.647 0.818
H 0.715 0.148 -0.747
H -4.102 0.615 -0.883
H -4.050 -1.115 -1.248
H -3.498 0.074 -2.436
H 2.003 -1.402 1.236
H 2.509 1.815 -0.509
H 3.564 2.406 0.790
H 1.811 2.268 1.044

Saddle point (Å), 2.07 eV above the start
C -1.984 -0.713 -1.244
C -1.703 -1.305 -0.076
C -0.663 -0.883 0.879
O -0.455 -1.534 1.883
C 0.163 0.376 0.626
C -3.039 -1.183 -2.187
N 1.549 0.011 0.467
C 2.611 0.699 0.785
C 2.711 2.058 1.375
O 3.637 -0.009 0.463
H -1.426 0.163 -1.551
H -2.249 -2.189 0.235
H 0.030 1.010 1.506
H -0.195 0.925 -0.243
H -3.787 -0.403 -2.342
H -3.538 -2.074 -1.814
H -2.607 -1.406 -3.163
H 2.584 -0.741 0.134
H 2.912 2.770 0.574
H 3.541 2.092 2.074
H 1.789 2.347 1.873

Product (Å), +0.48 eV from the start
C -1.544 -0.927 -1.066
C -1.524 -0.921 0.272
C -0.914 0.146 1.083
O -0.879 0.058 2.298
C -0.314 1.365 0.392
C -2.152 -2.011 -1.889
N 0.856 1.006 -0.398
C 1.973 0.876 0.190
C 2.334 1.024 1.633
O 3.055 0.557 -0.555
H -1.067 -0.113 -1.600
H -1.961 -1.732 0.843
H -0.097 2.095 1.172
H -1.050 1.800 -0.283
H -2.895 -1.603 -2.574
H -2.628 -2.765 -1.264
H -1.390 -2.496 -2.501
H 2.737 0.493 -1.463
H 3.000 1.878 1.750
H 2.878 0.138 1.951
H 1.459 1.146 2.262

Changing bonds at start, saddle and product (Å; atoms numbered as listed): N7–H18 1.01, 1.32, 2.22; O10–H18 2.47, 1.32, 0.97